Calculated reactions (electronic energies, gas phase; relative to separate molecules; closed-shell steps only)

reactant: C=C(C)/C=C(/CCC)C(C)=O
product: CCCC1=C(C)OCC(C)=C1
barrier: 25.8 ± 0.4 kcal/mol

reactant: C=C(C)/C=C(/CCC)C(C)=O
product: CCC[C@@]12C=C(C)C[C@]1(C)O2
barrier: 41.8 ± 0.5 kcal/mol

reactant: C=C(C)/C=C(/CCC)C(C)=O
product: CCCC1(C=C(C)C)CC1=O
barrier: 53.0 ± 0.5 kcal/mol

reactant: C=C(C)/C=C(/CCC)C(C)=O
product: C=C1OCC(C)C=C1CCC
barrier: 69.3 ± 0.4 kcal/mol

reactant: C=C(C)/C=C(/CCC)C(C)=O
product: C=C=C/C(CCC)=C(/C)OC
barrier: 87.7 ± 0.5 kcal/mol

reactant: CC1OC(=O)P1.O=C1N2NC12Cl
product: C[C@@H]1OC(=O)P1[C@]1(O)N2N[C@@]21Cl
barrier: 35.7 ± 0.9 kcal/mol

reactant: CCCC=C=NC
product: C=C.C=C/C=N/C
barrier: 60.7 ± 0.5 kcal/mol

reactant: CCCC=C=NC
product: C=C.C=C/C=N\C
barrier: 61.5 ± 0.5 kcal/mol

reactant: CCCC=C=NC
product: CC1CC=[C-][NH+]1C
barrier: 64.7 ± 0.5 kcal/mol

reactant: CCCC=C=NC
product: CCC1C=C1NC
barrier: 101.4 ± 0.5 kcal/mol